Computed reactions and their energies (electronic energies, gas phase; products apart; closed-shell steps only; machine-learned potential, ±0.6 kcal/mol)

Reactions of CC[C@@]1(O)C=NC[C@@H]1F
1. CCC1(O)C=CN=C1.F; reaction energy +16.0 kcal/mol  (loss of hydrogen fluoride)
2. C=C.OC1=CNCC1F; reaction energy +35.2 kcal/mol  (loss of ethylene)
3. CCC1=CN=CC1F.O; reaction energy +17.8 kcal/mol  (loss of water)
4. CC[C@@]12O[C@@H]1NC[C@@H]2F; reaction energy +14.1 kcal/mol
5. C=NCC(F)C(=O)CC; reaction energy +9.1 kcal/mol
6. CC.O=C1C=NCC1F; reaction energy +18.0 kcal/mol  (loss of ethane)
7. C[C@@]1(CO)C=NC[C@@H]1F; reaction energy +1.6 kcal/mol

Reactions of C=NCC1CCO1
1. C=CCN=C.C=O; reaction energy +12.8 kcal/mol  (retro-[2+2] cycloaddition)
2. C=N/C=C/CCO; reaction energy -12.6 kcal/mol
3. C=C.C=NCC=O; reaction energy +8.2 kcal/mol  (retro-[2+2] cycloaddition)
4. C=N/C=C\CCO; reaction energy -11.7 kcal/mol

Reactions of OC1(F)CSCO1
1. F.O=C1CSCO1; reaction energy +3.6 kcal/mol  (loss of hydrogen fluoride)
2. O=C(F)CSCO; reaction energy +1.3 kcal/mol
3. C=O.O=C(F)CS; reaction energy +21.4 kcal/mol  (loss of formaldehyde)
4. F.OC1=CSCO1; reaction energy +27.9 kcal/mol  (loss of hydrogen fluoride)
5. FC1=CSCO1.O; reaction energy +33.3 kcal/mol  (loss of water)
6. CSCOC(=O)F; reaction energy -2.2 kcal/mol

Reactions of C/N=C(/O)C(C)(C)S
1. CNC(=O)C(C)(C)S; reaction energy -18.0 kcal/mol  ([1,3] hydrogen shift)
2. C/N=C1\SC1(C)C.O; reaction energy +18.1 kcal/mol  (loss of water)
3. C=NC(O)=C(C)C.S; reaction energy +23.1 kcal/mol  (loss of hydrogen sulfide)
4. C=C(C)/C(O)=N\C.S; reaction energy +16.8 kcal/mol  (loss of hydrogen sulfide)
5. CC(C)S.CN=C=O; reaction energy +0.3 kcal/mol
6. C.C=N/C(O)=C(/C)S; reaction energy +23.2 kcal/mol  (loss of methane)

Reactions of C=C(C)C(N)(O)OCO
1. C=C(C)C(=N)O.OCO; reaction energy +5.5 kcal/mol
2. C=C(C)C(N)(O)O.C=O; reaction energy +14.8 kcal/mol  (loss of formaldehyde)
3. C=C(C)C(=N)OCO.O; reaction energy +7.5 kcal/mol  (loss of water)
4. C[C@@H]1COCO[C@@]1(N)O; reaction energy -12.9 kcal/mol
5. C=CC.N=C(O)OCO; reaction energy +12.2 kcal/mol  (loss of propene)

Reactions of CCO/C=N/C#N
1. C=C.N#CNC=O; reaction energy +14.7 kcal/mol  (loss of ethylene)
2. CCN(C#N)C=O; reaction energy -10.4 kcal/mol  ([1,3] shift of a group)
3. C=C.N#C/N=C/O; reaction energy +19.7 kcal/mol  (loss of ethylene)